Lowest calculated barriers found (gas phase, electronic energies; products apart; closed-shell steps only)

From c1ccc(C[C@@H]2C[C@@H]2c2ccncc2)cc1
→ C=C(Cc1ccccc1)Cc1ccncc1: energy change -0.32 ± 0.05 eV, Ea = 3.02 ± 0.10 eV

---

From NC(Cc1ccccc1)B(O)O
→ N[C@@H]1C[C@@]2(C=CC=CC2)OB1O: energy change 1.33 ± 0.04 eV, Ea = 3.24 ± 0.04 eV
→ N[C@@H]1C[C@H]2C=CC=C[C@@H]2OB1O: energy change 1.31 ± 0.04 eV, Ea = 3.88 ± 0.04 eV
→ N=CCc1ccccc1.OBO: energy change 1.27 ± 0.04 eV, Ea = 5.03 ± 0.04 eV